Lowest calculated barriers found (gas phase, no zero-point energy; reactants and products apart; closed-shell steps only; from a machine-learned potential)

product, reaction energy, barrier (kcal/mol)

From NC[C@]1(C=O)ON[C@@H]1O
NC/C(=C\O)ONC=O	-7.6 ± 0.6	28.7 ± 0.6
N=CO.NCC(=O)C=O	-36.0 ± 0.6	36.3 ± 2.1  (retro-[2+2] cycloaddition)
NC/C(=C\[O-])C(O)[NH+]=O	23.1 ± 2.1	48.9 ± 2.1  (ring opening)
C=N.O/C=C1/ONC1O	39.3 ± 0.6	54.1 ± 0.7


From CCC#C[C@H](F)[C@@H](CO)SC
CC/C=C1/OC[C@@H](SC)[C@H]1F	-23.7 ± 0.8	61.7 ± 0.8
CCC=C=CF.CS/C=C\O	21.2 ± 0.8	69.5 ± 2.1
CCC1OCC2C(F)[C-]1[S+]2C	38.6 ± 0.8	79.3 ± 0.9
CCC1=C[C@H](F)[C@H](SC)CO1	-33.0 ± 0.8	82.0 ± 0.8
C=O.CCC#CC(F)CSC	20.0 ± 0.8	96.5 ± 0.8  (loss of formaldehyde)


From C1O/C1=C1\CO1.CC(F)COO
C[C@H](F)COO[C@]1([C@H]2CO2)CO1	-48.4 ± 0.8	40.8 ± 0.8  (addition)


From COC(C#CNC=S)CS
COC(CS)c1[c-][nH+]cs1	-3.9 ± 0.7	10.5 ± 0.7  (ring closure (ring of 5))
COC1=CC(NC=S)SC1	-42.4 ± 0.7	45.8 ± 0.7
C=O.S=CNC=C=CCS	5.1 ± 0.7	48.3 ± 0.7  (loss of formaldehyde)
CO.S=CN=C=C=CCS	28.3 ± 0.7	60.8 ± 0.7  (loss of methanol)
COC(/C=C1/N=CS1)CS	-9.8 ± 0.7	72.7 ± 0.7


From CC/C(C)=N/N.SC12CN1O2
CC/C=N/N.CSC12CN1O2	2.9 ± 0.8	81.0 ± 2.1


From CCP(S)C(C)C
CC.CC(C)P=S	18.0 ± 0.5	62.3 ± 0.5  (loss of ethane)
CCC.CCP=S	19.1 ± 0.5	63.4 ± 0.5
CCP=C(C)C.S	35.6 ± 0.5	69.8 ± 0.5  (loss of hydrogen sulfide)
C/C=P/C(C)C.S	37.5 ± 0.5	70.9 ± 0.5  (loss of hydrogen sulfide)
CC(C)P(C)CS	12.5 ± 0.5	88.2 ± 0.5